[R]CC(=O)O[O-] ([1,3] hydrogen shift): computed barriers for 9 substituents R (gas phase, no zero-point energy; closed-shell steps only; lowest routes found)

R = methyl: CCC(=O)O[O-] → C/C=C(\[O-])[OH+][O-]

barrier, reaction energy (kJ/mol)
phenyl: 273 ± 2, 140 ± 2
4-chlorophenyl: 274 ± 4, 138 ± 4
4-methylphenyl: 274 ± 2, 142 ± 2
2-furyl: 274 ± 2, 138 ± 2
4-methoxyphenyl: 276 ± 2, 145 ± 2
4-aminophenyl: 278 ± 4, 170 ± 4
tert-butyl: 286 ± 2, 157 ± 2
methyl: 295 ± 1, 203 ± 1
cyclopropyl: 307 ± 1, 177 ± 1